Fc1ccc(-c2ccccn2)cc1 with 7 partners: lowest computed barriers found (gas phase, no zero-point energy; relative to separate molecules; machine-learned potential, ±4 kJ/mol)

- ozone → Fc1ccc([C@@]23N=CC=C[C@@H]2OOO3)cc1 (barrier 51 kJ/mol, reaction energy -91 kJ/mol)
- borane → B[C@@H]1C=C(F)C=C[C@H]1c1ccccn1 (barrier 67 kJ/mol, reaction energy 23 kJ/mol)
- phosphaethene → F[C@]12C=C[C@](c3ccccn3)(C=C1)CP2 (barrier 84 kJ/mol, reaction energy -9 kJ/mol)
- vinyl alcohol → O[C@@H]1C[C@]2(c3ccccn3)C=C[C@@]1(F)C=C2 (barrier 155 kJ/mol, reaction energy 15 kJ/mol)
- cyclopentadiene → FC1=C[C@@H]2C(=C3N=CC=C[C@@H]3[C@H]3CC=C[C@H]32)C=C1 (barrier 165 kJ/mol, reaction energy 60 kJ/mol)
- hydrogen bromide → Fc1ccc(C2=CC(Br)CC=N2)cc1 (barrier 165 kJ/mol, reaction energy 44 kJ/mol)
- silane → Fc1ccc(C2=NCC=CC2[SiH3])cc1 (barrier 173 kJ/mol, reaction energy 7 kJ/mol)